Calculated relative energies of isomers, kcal/mol (electronic energies, gas phase; best shapes found; from a machine-learned potential)

isomer,energy
CN1[C@@H](O)C[C@H]1/N=C\Cl,0
CN1[C@@H](O)C[C@H]1/N=C/Cl,3 ± 1
C/N=C/C/C=[N+](\[O-])CCl,35 ± 1
CN1[C@@H]2C[C@H]1N(CCl)O2,47 ± 1
CN1[C]CC1ONCCl,78 ± 1

isomer,energy
C/N=C(\Cl)O/C=N\N,0
C/N=C(\Cl)[NH2+]/N=C\[O-],8 ± 1
CN[C@@]1(Cl)O[C@H]1N=N,25 ± 1

isomer,energy
C=C1CN(C=N)C(=O)C1=O,0
C=C(CN=C=N)C(=O)C=O,28 ± 1
C=C(/C=N/C=N)C(=O)C=O,30 ± 1

isomer,energy
C=C1C[Si@@H](C)[C@](C)(O)C1=O,0
C=C(C[SiH2]C)C(=O)C(C)=O,9 ± 1
C=C1C[Si@@H](C)[C@]2(C)O[C@]12O,16 ± 1
C=C(O)[SiH](C)CC(C)=C=O,21 ± 1
C=C1C[Si-](C)C(C)([OH2+])C1=O,65 ± 1

isomer,energy
C=C/C=C(/O)N=C=O,0
O=C=CC1COC=N1,13 ± 1
O=C1CC2CO[C]N12,43 ± 1
OC1=CC2CO[C]N12,67 ± 1
OC1=[N+]2[C]OC[C-]2C1,113 ± 2

isomer,energy
N=C/C=C\CC(N)(Cl)C(N)=O,0
N=C(O)C(N)(Cl)CC=C=CN,29 ± 1
N[C@]1(Cl)CC=C=CN[C@@]1(N)O,39 ± 1
N[C@]1(Cl)CC=C=C[N-][C@@]1([NH3+])O,70 ± 1